Calculated reaction path (gas phase, no zero-point energy; ±3 kJ/mol)

C=CCCCC(F)(F)F → C=CC.C=CC(F)(F)F (loss of propene)

Reactant (Å):
C -0.092 0.619 -1.233
C -0.100 -0.879 -0.937
C -0.052 -1.243 0.552
C -1.385 1.320 -0.923
F -1.681 1.319 0.385
F -1.339 2.603 -1.308
F -2.425 0.760 -1.557
C 1.193 -0.742 1.215
C 1.219 0.196 2.160
H 0.690 1.125 -0.667
H 0.093 0.793 -2.291
H 0.771 -1.314 -1.430
H -0.978 -1.335 -1.398
H -0.093 -2.332 0.629
H -0.925 -0.852 1.070
H 2.130 -1.165 0.868
H 0.306 0.649 2.523
H 2.150 0.534 2.593

Transition state (Å), 244 kJ/mol above it:
C -0.180 0.430 -1.117
C -0.324 -0.953 -0.919
C 0.112 -1.499 0.945
C -1.363 1.309 -0.949
F -2.102 0.944 0.116
F -1.016 2.591 -0.768
F -2.196 1.293 -2.006
C 1.257 -0.761 1.213
C 1.132 0.650 1.278
H 0.674 0.829 0.125
H 0.554 0.808 -1.814
H 0.353 -1.599 -1.459
H -1.327 -1.346 -0.823
H 0.183 -2.572 0.836
H -0.820 -1.147 1.372
H 2.222 -1.191 0.975
H 0.290 1.035 1.848
H 2.034 1.237 1.399

Product (Å), at +103 kJ/mol:
C -0.366 0.445 -2.199
C -0.194 -0.781 -1.719
C 0.105 -1.768 1.963
C -1.256 1.449 -1.550
F -1.867 0.978 -0.461
F -0.563 2.537 -1.178
F -2.207 1.871 -2.393
C 1.074 -0.887 1.719
C 0.877 0.592 1.640
H 1.169 0.971 0.658
H 0.132 0.800 -3.090
H 0.464 -1.477 -2.215
H -0.693 -1.111 -0.821
H 0.307 -2.828 2.013
H -0.916 -1.447 2.129
H 2.083 -1.253 1.565
H -0.163 0.861 1.813
H 1.495 1.105 2.377

Changing bonds at start, saddle and product (Å; atoms numbered as listed): C1-H10 1.09, 1.56, 3.29; C2-C3 1.53, 1.99, 3.82; C9-H10 3.02, 1.25, 1.09